Calculated reaction path (gas phase, no zero-point energy; machine-learned potential, ±3 kJ/mol)

C=C(C)C1CCSN1C#N → C/C1=C\CCSN=C=NC1 ([3,3] sigmatropic shift)

20
reactant, positions in Å
C 0.002 -1.681 1.842
C 0.466 -0.799 0.955
C 1.924 -0.491 0.795
C -0.493 -0.092 0.038
C -0.473 1.439 0.131
C -0.881 1.981 -1.233
S 0.105 0.977 -2.356
N -0.182 -0.434 -1.392
C -0.981 -1.368 -1.934
N -1.639 -2.221 -2.368
H -1.055 -1.895 1.924
H 0.671 -2.214 2.504
H 2.211 -0.520 -0.256
H 2.163 0.505 1.171
H 2.532 -1.209 1.344
H -1.504 -0.452 0.234
H 0.530 1.790 0.367
H -1.149 1.765 0.921
H -0.611 3.025 -1.370
H -1.943 1.845 -1.433

20
transition state, 155 kJ/mol above the reactant
C -0.367 -2.033 0.866
C 0.001 -0.693 0.991
C 1.311 -0.310 1.622
C -0.702 0.182 0.184
C -0.552 1.656 0.010
C -0.406 2.073 -1.482
S -0.723 0.694 -2.593
N 0.390 -0.262 -1.714
C 0.312 -1.528 -1.577
N 0.325 -2.605 -1.061
H 0.190 -2.806 1.376
H -1.370 -2.287 0.562
H 2.078 -0.196 0.855
H 1.235 0.632 2.162
H 1.642 -1.073 2.322
H -1.610 -0.220 -0.257
H 0.306 2.027 0.567
H -1.445 2.131 0.421
H -1.091 2.871 -1.759
H 0.613 2.407 -1.666

20
product, 45 kJ/mol relative to the reactant
C -0.116 -2.120 0.573
C 0.000 -0.645 0.863
C 1.350 -0.140 1.269
C -1.017 0.130 0.468
C -0.959 1.603 0.192
C -0.214 1.902 -1.123
S -0.602 0.820 -2.529
N 0.622 -0.394 -2.253
C 0.280 -1.370 -1.579
N 0.028 -2.346 -0.895
H 0.646 -2.712 1.076
H -1.093 -2.514 0.846
H 2.090 -0.361 0.496
H 1.351 0.934 1.440
H 1.683 -0.631 2.184
H -1.921 -0.372 0.140
H -0.456 2.147 0.994
H -1.972 1.999 0.125
H -0.428 2.914 -1.467
H 0.866 1.818 -0.991

Changing bonds at start, saddle and product (Å; atoms numbered as listed): C4-N8 1.50, 2.23, 3.22; C1-N10 4.55, 2.13, 1.49